Calculated relative energies of isomers, kcal/mol (gas phase, electronic energies; best shapes found; ±0.5 kcal/mol)

isomer,energy
CC1(C(N)=S)NN1,0.0
C=C(NN)C(=N)S,8.2
CC1(C(=N)S)NN1,12.7